[1,2] shift of a group, calculated (gas phase, electronic energies; closed-shell steps only)

(barrier; kcal/mol)
C[C@@H]1[C@H]2B(O)C(=O)N12>>CC1C2N1[B-]2(O)C#[O+]  17.6 ± 0.6
CN(CF)OP(C)C(=S)Cl>>CN(CF)P(C)(=O)C(=S)Cl  26.5 ± 2.1
O=NC(O)C(=O)F>>O=C(F)/[N+]([O-])=C\O  44.1 ± 0.5
CC1(F)C=CBO1>>CC1=[O+][BH-]=CC1F  56.0 ± 0.6
CC(=N)C(P)S>>CC(=N)C=[PH2]S  61.0 ± 2.0
C=C(C)CC(O)PC>>C=C(C)CC=[PH](C)O  64.6 ± 0.6
C[C@@H]1CNS[C@@H](F)C1>>CC1CC(F)[NH+]([S-])C1  65.2 ± 2.1
[N-]=[N+]=NC([O-])(F)Cc1ccc([N+](=O)[O-])cc1>>[N-]=[N+]=NC([O-])(F)Cc1ccc(ON=O)cc1  67.1 ± 1.1
CC(C)C1CN=C(F)N(N)S1>>CC(C)C1CN=C(F)/S1=N\N  71.8 ± 2.2
CCCN(CN)C(=O)C=N>>[CH]NC(=O)N(CN)CCC  78.5 ± 0.7
CC1=C(N)[C@@](C)(N)[C@@H](C)C1>>CC1=C(N)[C-](C)[NH2+]C(C)C1  78.9 ± 2.1
COCC(CO)N(C)C>>COC[CH-][N+](C)(C)CO  97.3 ± 0.6